Loss of formic acid, calculated reaction energy and barrier (gas phase, electronic energies; products apart; closed-shell steps only; machine-learned potential)

reaction energy, barrier in kJ/mol
CC(N)(Br)OC=O>>CC(=N)Br.O=CO  41 ± 2  100 ± 2
C/C(CC(O)O)=C(/C)N=S>>C=C(C)C(C)N=S.O=CO  40 ± 9  222 ± 9
CC/C=C(\COC)C(O)O>>CC/C=C\COC.O=CO  23 ± 2  327 ± 2
C=C(CCl)OC=O>>C=C=CCl.O=CO  117 ± 2  260 ± 2
C=C(CCl)OC=O>>C#CCCl.O=CO  120 ± 2  248 ± 2
CC(N)(Br)OC=O>>C=C(N)Br.O=CO  82 ± 2  161 ± 2